Computed reactions, easiest found (gas phase, no zero-point energy; relative to the pair in contact; products in contact)

product, barrier, reaction energy (kcal/mol)

# Clc1ccc(C2CN2)cc1.[Cl-]
ClCN[CH-]c1ccc(Cl)cc1	42 ± 1	+37 ± 1

---

# O=[N+]=O.OCC1CN1
O=[N+]([O-])C/[NH+]=C\CO	1 ± 1	-76 ± 1
O=[NH+][O-].OCC1=[NH+]C1	10 ± 2	-30 ± 1  (hydrogen transfer between molecules)